Calculated reactions, lowest barriers found (gas phase, electronic energies; reactants and products apart; machine-learned potential, ±0.4 kcal/mol)

N[C@@]1(CO)O[C@H]1CCl
→ NC(CO)C(=O)CCl: barrier 28.4 kcal/mol   reaction energy -17.1 kcal/mol
→ N=C(CO)C(O)CCl: barrier 29.7 kcal/mol   reaction energy -10.7 kcal/mol

N=C(O)/C=C\O
→ N/C(O)=C\C=O: barrier 5.2 kcal/mol   reaction energy -3.2 kcal/mol  ([1,5] hydrogen shift)
→ NC(=O)/C=C\O: barrier 32.2 kcal/mol   reaction energy -14.1 kcal/mol  ([1,3] hydrogen shift)
→ N=C=CC=O.O: barrier 45.0 kcal/mol   reaction energy 30.6 kcal/mol  (loss of water)

CN1CC=NC1.N#CN1OO1
→ CN1CC=[N+]([O-])C1.N#CN=O: barrier 6.8 kcal/mol   reaction energy -47.8 kcal/mol

N#CON1CC1
→ C1=NC1.N=C=O: barrier 19.7 kcal/mol   reaction energy -34.2 kcal/mol  (loss of isocyanic acid)
→ C=NCN=C=O: barrier 28.0 kcal/mol   reaction energy -69.2 kcal/mol
→ C=NCOC#N: barrier 41.0 kcal/mol   reaction energy -44.5 kcal/mol